Calculated relative energies of isomers, kJ/mol (gas phase, electronic energies; best shapes found; machine-learned potential, ±3 kJ/mol)

| isomer | energy |
|---|---|
| C=C1OC(O)C=C1CCl | 0 |
| O=C1CC1(/C=C\O)CCl | 118 |
| O=C[C@@H]1[C@@]2(CCl)C[C@@]12O | 157 |
| O=C[C@@H]1[C@]2(CCl)C[C@]12O | 177 |